Computed activation energies (gas phase, no zero-point energy; relative to separate molecules; ±0.02 eV)

CC(C=[CH2:4])=[CH2:3].N[C:1]#[N:2] → CC1=C[CH2:4][N:2]=[C:1](N)[CH2:3]1 ([4+2] cycloaddition): formed C1–C3, N2–C4; barrier 1.22 eV

C(#[N:1])[NH2:2].C=C[C:4](C)=[CH2:3] → C=C[C:4](C)([N:1]=C=[NH:2])[CH3:3] (addition): broken N2–H5; formed N1–C4, H5–C3; barrier 1.42 eV

C=CC(=[CH2:3])[CH3:4].N[C:1]#[N:2] → C=CC([CH2:3][C:1](N)=[NH:2])=[CH2:4] (addition): broken C4–H5; formed C1–C3, N2–H5; barrier 1.43 eV

C(#[N:1])[NH2:2].C=C(C)[CH:3]=[CH2:4] → C=C(C)[CH:3]([N:1]=C=[NH:2])[CH3:4] (addition): broken N2–H5; formed N1–C3, H5–C4; barrier 1.43 eV

C(#[N:1])[NH2:2].C=C(C)[CH:3]=[CH2:4] → C=C(C)[CH2:3][CH2:4][N:1]=C=[NH:2] (addition): broken N2–H5; formed N1–C4, H5–C3; barrier 1.63 eV

CO[CH:4]=[CH2:3].N#CC([CH3:1])=[CH2:2] → CO[CH2:4][CH2:3][CH2:2]C(C#N)=[CH2:1] (addition): broken C1–H5; formed C2–C3, H5–C4; barrier 1.42 eV

CC(C#[N:1])=[CH2:2].CO[CH:4]=[CH2:3] → CO[CH:4]1[N:1]=C=C(C)[CH2:2][CH2:3]1 ([4+2] cycloaddition): formed N1–C4, C2–C3; barrier 1.49 eV

CO[CH:4]=[CH2:3].N#CC([CH3:1])=[CH2:2] → CO[CH:4]([CH2:2]C(C#N)=[CH2:1])[CH3:3] (addition): broken C1–H5; formed C2–C4, H5–C3; barrier 1.57 eV